Calculated relative energies of isomers, kcal/mol (electronic energies, gas phase; best shapes found; ±0.5 kcal/mol)

isomer,energy
CC1(N)COC1=O,0.0
C=C(C)C(=O)ON,30.4
CC1=C(ON)OC1,75.2
CC1=C([NH2+][O-])OC1,98.2
CC1[CH-][O+]=C1ON,120.5